[1,2] hydrogen shift, calculated (gas phase, electronic energies; closed-shell steps only)

(barrier, reaction energy; kcal/mol)
O=NC1=CC/C(=C/S)O1 → O=NC1=CCC([C]S)O1: 63 ± 1, +46 ± 1
SC1(Cl)[CH-][NH+]=CC1 → SC1(Cl)CC=NC1: 44 ± 1, -32 ± 1
CC1=[C-][S+]=C(O)C1 → CC1[C]SC(O)=C1: 21 ± 1, -9 ± 1
N=C=NO → N=C=[NH+][O-]: 63 ± 1, +29 ± 1
C[N+]1=C([BH2-]Br)C1(C)C → CN1C(BBr)C1(C)C: 9 ± 1, -18 ± 1
CCCC#COCC → CC/C=C/[C]OCC: 72 ± 1, +15 ± 1
C#COC#COC#CN → C#COC#CO[C]C=N: 77 ± 1, +22 ± 1
OCC1C=C[CH+]C=C1Br → OCC1=C[CH+]C=CC1Br: 17 ± 1, +3 ± 1
CC/C([SiH3])=C(\F)OC → CCC([SiH2-])/C(F)=[O+]/C: 74 ± 2, +58 ± 2
OC(CCl)C1=CCC=NC1 → OC(CCl)C1=CCC=[NH+][CH-]1: 65 ± 1, +21 ± 1
CO/C([O-])=C/CC(F)(F)F → [CH2-][OH+]/C([O-])=C/CC(F)(F)F: 82 ± 1, +68 ± 1
C=CC1NN=CP1C → C=CC1NNC#P1C: 77 ± 1, +39 ± 1